Easiest reactions found, calculated (gas phase, electronic energies; products apart; ±2 kJ/mol)

Start: C[C@@H](SBr)[C@@H](N)C=S
- C=CSBr.N/C=C\S: barrier 164 kJ/mol   ΔE = 90 kJ/mol
- C[C@@H]1N[C@H]1[C@H](S)SBr: barrier 250 kJ/mol   ΔE = 43 kJ/mol
- C/C=C(\N)C=S.SBr: barrier 259 kJ/mol   ΔE = 53 kJ/mol
- CCC(=N)C=S.SBr: barrier 263 kJ/mol   ΔE = 75 kJ/mol
- CCSBr.N=CC=S: barrier 418 kJ/mol   ΔE = 81 kJ/mol